Calculated relative energies of isomers, kcal/mol (electronic energies, gas phase; best shapes found; from a machine-learned potential)

CSCC(=O)S < CSC(S)C=O < CSC(O)C=S < CS[C@H]1O[C@H]1S < [CH2-]/[S+]=C/C(O)S
0.0, 11.7 ± 0.4, 16.6 ± 0.4, 33.0 ± 0.4, 55.6 ± 0.4

CC(C)CC(=O)F < CC(C)C(=O)CF < CC(C)C(F)C=O < CC(C)=CC(O)F < C[C@H]1[C@H](C)O[C@H]1F < C[C@H]1C[C@H]1[C@@H](O)F < CC(C)[C@H]1O[C@H]1F
0.0, 18.2 ± 0.5, 21.3 ± 0.5, 21.9 ± 0.5, 28.3 ± 0.5, 30.1 ± 0.5, 36.5 ± 0.5

C1=C[C@H]2N=C[C@@H]1N2 < C=C/C=[NH+]/[CH-]C#N < C=C/C=[NH+]\[CH-]C#N < C=C/C=N\[C]C=N < C=C/C=N/[C]C=N < C=CC1N=C=CN1
0.0, 5.1 ± 0.5, 6.2 ± 0.5, 28.8 ± 0.5, 28.9 ± 0.5, 48.1 ± 0.5

NC1COC(Cl)=CO1 < N[C@H]1CO[C@]1(Cl)C=O < N=CCOC(Cl)C=O < N[C@]1(Cl)CO[C@H]1C=O < N=CCO/C(Cl)=C/O
0.0, 5.3 ± 0.6, 7.3 ± 0.6, 8.1 ± 0.6, 14.3 ± 0.6

O=CC(CCO)c1ccncc1 < O=C(/C=C1/C=CN=CC1)CCO < OCC[C@H]1O[C@@H]1c1ccncc1
0.0, 16.0 ± 0.8, 16.4 ± 0.8

COCC(=O)CS(C)(=O)=O < COCC(C=O)S(C)(=O)=O < CO/C=C/C(O)S(C)(=O)=O < CO/C=C\C(O)S(C)(=O)=O < COC[C@H]1O[C@@H]1S(C)(=O)=O < C=S(=O)(O)C1OC1COC < COCC1OC1=S(C)(=O)O
0.0, 5.2 ± 0.7, 8.5 ± 0.7, 8.8 ± 0.7, 27.0 ± 0.7, 74.8 ± 0.7, 84.4 ± 0.7

CC1CN1/C=C/C#N < C=CC/N=C/C=C=N < C=CC/N=C\C=C=N < C=CCNC=C=C=N < CC1CN1C=C=C=N
0.0, 13.2 ± 0.6, 15.6 ± 0.6, 26.0 ± 0.6, 38.2 ± 0.6

N#Cc1ccc(C(O)/C=C/CO)cc1 < N#Cc1ccc([C@H]2O[C@@H]2CCO)cc1 < N#CC1=CC/C(=C\C(=O)CCO)C=C1
0.0, 6.7 ± 1.0, 11.1 ± 1.0

CN1OCC/C1=C/O < C=CC(C=O)N(C)O < C=C/C(=C/O)N(C)O
0.0, 3.6 ± 0.6, 4.6 ± 0.6

CS(=O)CC(N)=O < CS(=O)C(N)C=O < CS(=O)C(O)C=N < CS(=O)C1OC1N < C[S+](O)[CH-]OC=N < [CH2-][S+](O)C1OC1N < C[S+](O)[C-]1OC1N
0.0, 27.3 ± 0.5, 30.6 ± 0.5, 44.0 ± 0.5, 58.4 ± 0.5, 74.5 ± 0.5, 83.3 ± 0.5